Easiest reactions found, calculated (gas phase, electronic energies; relative to separate molecules; products apart, ions in contact; closed-shell steps only; machine-learned potential)

C/C=C(/S)C#N.C=C(S)C(O)Br

| product | barrier (kcal/mol) | reaction energy (kcal/mol) | kind |
|---|---|---|---|
| C/C=C(S)\C=N\CC(=S)C(O)Br | 38.4 ± 0.8 | -6.8 ± 0.8 | addition |
| C/C=C/S.N#CCC(=S)C(O)Br | 62.6 ± 0.9 | 0.3 ± 0.8 |  |


C1=NCCOC1.C=C(CCl)SC

| product | barrier (kcal/mol) | reaction energy (kcal/mol) | kind |
|---|---|---|---|
| CS[C@](C)(CCl)[C@@H]1COCC=N1 | 34.1 ± 0.8 | -24.2 ± 0.8 | addition |
| CS[C@]1(CCl)CN2CCO[C@@H]1C2 | 79.7 ± 2.3 | -23.1 ± 0.8 |  |


CC(Cl)CS.O=C1SCC1=S

| product | barrier (kcal/mol) | reaction energy (kcal/mol) | kind |
|---|---|---|---|
| CC(Cl)CSC(=O)C(=S)CS | 27.3 ± 0.8 | -19.1 ± 0.8 |  |
| CC(Cl)C=[SH+].OC1=C([S-])CS1 | 47.3 ± 2.2 | 41.4 ± 2.1 | hydrogen transfer between molecules |
| OC1=C(SCC(Cl)CS)CS1 | 55.8 ± 0.8 | -2.3 ± 0.8 | addition |
| CSC(=O)C(=S)SCC(C)Cl | 61.0 ± 0.8 | -25.6 ± 0.8 |  |


CCC/N=C\[SiH2]CCC

| product | barrier (kcal/mol) | reaction energy (kcal/mol) | kind |
|---|---|---|---|
| C=C.C=NC[SiH2]CCC | 56.0 ± 0.6 | 24.7 ± 0.6 | loss of ethylene |
| CCCN[C][SiH2]CCC | 79.4 ± 0.6 | 32.2 ± 0.6 | [1,2] hydrogen shift |


CC#CCSN.CC(C)C=C=N

| product | barrier (kcal/mol) | reaction energy (kcal/mol) | kind |
|---|---|---|---|
| C=C=C(CSN)C(C=N)C(C)C | 51.8 ± 2.2 | -27.9 ± 0.8 | addition |
| CC#CCSN.CC(C)CC#N | 55.0 ± 0.9 | -27.9 ± 0.8 | hydrogen shift, carried by another molecule |


CCOC(=C=O)N(C)F

| product | barrier (kcal/mol) | reaction energy (kcal/mol) | kind |
|---|---|---|---|
| CCO/C(=N/C)C(=O)F | 12.0 ± 0.6 | -78.0 ± 0.6 | [1,3] shift of a group |
| CCO/C(=N\F)C(C)=O | 60.5 ± 0.6 | -30.2 ± 0.6 | [1,3] shift of a group |
| C=C.CN(F)C(O)=C=O | 64.6 ± 0.6 | 18.8 ± 0.6 | loss of ethylene |


C=C(C)/C(O)=C\S

| product | barrier (kcal/mol) | reaction energy (kcal/mol) | kind |
|---|---|---|---|
| CC(C)=C(O)C=S | 21.8 ± 0.5 | -12.9 ± 0.5 | [1,5] hydrogen shift |
| CC1=C(O)C(S)C1 | 42.8 ± 0.5 | 1.6 ± 0.5 | ring closure (ring of 4) |
| CC(C)=C([O-])C=[SH+] | 48.4 ± 0.5 | 30.2 ± 2.1 | [1,4] hydrogen shift |
| C=C(C)C(=O)C=S.[H][H] | 73.1 ± 0.5 | 25.8 ± 0.5 | loss of hydrogen |
| C.C=C=C(O)C=S | 77.5 ± 0.6 | 26.4 ± 0.5 | loss of methane |


C/N=C1/NC=C1NP(C)CS

| product | barrier (kcal/mol) | reaction energy (kcal/mol) | kind |
|---|---|---|---|
| CN=C=C(C=N)NP(C)CS | 25.4 ± 0.8 | -7.1 ± 0.8 | ring opening |
| C/N=C1/NCC12NP(C)CS2 | 29.1 ± 0.8 | -28.6 ± 0.8 |  |
| C/N=C1/NC=C1[NH+]=[PH](C)C[S-] | 35.1 ± 0.8 | 17.9 ± 0.8 | [1,3] hydrogen shift |
| C/N=C1/N2CC12NP(C)CS | 69.9 ± 0.8 | 15.3 ± 0.8 |  |
| CNC1=NC=C1NP(C)CS | 69.9 ± 0.8 | 19.1 ± 0.8 | [1,3] hydrogen shift |
| C=NC1=C(NP(C)CS)CN1 | 84.8 ± 0.8 | -1.0 ± 0.8 | [1,5] hydrogen shift |